Lowest calculated barriers found (electronic energies, gas phase; reactants and products apart; closed-shell steps only; machine-learned potential)

reaction, barrier, reaction energy (kJ/mol)
CSCC(=O)C(C)F >> C=C(O)C(C)F.C=S  205 ± 2  144 ± 2
CSCC(=O)C(C)F >> CS/C=C(/O)C(C)F  275 ± 2  29 ± 2
CSCC(=O)C(C)F >> CSC/C(O)=C(/C)F  298 ± 2  29 ± 2
CSCC(=O)C(C)F >> C=CF.CSCC=O  374 ± 2  124 ± 2
CCOBC=O >> CCOB1CO1  249 ± 2  -62 ± 2
CCOBC=O >> C=C.O=CBO  288 ± 2  62 ± 2
CCOBC=O >> CCO/B=C/O  347 ± 9  142 ± 2
CNOC#CC=O >> C=N.O=C=CC=O  60 ± 2  -237 ± 2
C/C(O)=C1\CCNC1 >> C/C([O-])=C1\CC[NH2+]C1  153 ± 2  134 ± 2
C/C(O)=C1\CCNC1 >> CC(=O)C1CCNC1  259 ± 2  -41 ± 2
C/C(O)=C1\CCNC1 >> C=C(CC=N)C(C)O  302 ± 9  39 ± 2
C/C(O)=C1\CCNC1 >> C=NCC(=C)C(C)O  321 ± 9  71 ± 2
C/C(O)=C1\CCNC1 >> C/C(O)=C1\C[CH-][NH2+]C1  345 ± 2  252 ± 2
C/C(O)=C1\CCNC1 >> C.O=C=C1CCNC1  381 ± 3  72 ± 2
C/C(O)=C1\CCNC1 >> C[C@H](O)[C@]12CCN1C2  403 ± 2  121 ± 2
CN1[SiH2]C1=O >> CN=[SiH2].[C-]#[O+]  99 ± 2  72 ± 2
CN1[SiH2]C1=O >> C/N=C1\O[SiH2]1  205 ± 1  22 ± 1
C/C(CN)=C(\C=O)CC(C)O >> C[C@H](O)C/C(=C/O)[C@@]1(C)CN1  234 ± 3  68 ± 3
C/C(CN)=C(\C=O)CC(C)O >> C[C@H]1C/C(=C\O)[C@](C)(CN)O1  277 ± 3  -14 ± 3
C/C(CN)=C(\C=O)CC(C)O >> C=CC/C(C=O)=C(/C)CN.O  290 ± 3  70 ± 3
C/C(CN)=C(\C=O)CC(C)O >> C.C/C(CN)=C(\C=O)CC=O  388 ± 3  51 ± 3
ClC1=CC=C=N1.OC1[BH2-][SH+]1 >> O[C@H]([BH2-]S)[C@]1(Cl)C=CC#[N+]1  40 ± 9  -55 ± 9
C[C@H]1CO[C@@H]1S.FC(Cl)=C1NN1 >> C[C@H]1CO[C@@H]1SC1([C@H](F)Cl)NN1  192 ± 9  -173 ± 4
CC1(O)NC(=S)O1 >> CC(=N)O.O=C=S  105 ± 2  -80 ± 2
CC1(O)NC(=S)O1 >> CC(=O)O.N=C=S  128 ± 2  -42 ± 2
CP1CC=C(O)O1 >> CP(O)CC=C=O  213 ± 2  36 ± 2
CP1CC=C(O)O1 >> CP1CCC(=O)O1  229 ± 2  -88 ± 2
CP1CC=C(O)O1 >> C=PCCC(=O)O  233 ± 2  35 ± 2
CP1CC=C(O)O1 >> C=CC(=O)OPC  247 ± 9  11 ± 2
C=N/C(C)=C/S.O=C1C[SiH2]1 >> C=N/C(C)=C/S[SiH2]C(=C)O  30 ± 3  -245 ± 3
C=N/C(C)=C/S.O=C1C[SiH2]1 >> CC1=NCC(=O)C[SiH2]C1S  32 ± 3  -328 ± 3
C=N/C(C)=C/S.O=C1C[SiH2]1 >> CC1=NC[SiH2]CC(=O)C1S  44 ± 3  -323 ± 3
C=N/C(C)=C/S.O=C1C[SiH2]1 >> CC1=NCO[C@]2(C[SiH2]2)[C@@H]1S  64 ± 3  -182 ± 3
C=N/C(C)=C/S.O=C1C[SiH2]1 >> C/N=C(/C)[C@H](S)[Si@@H]1CC1=O  101 ± 3  -125 ± 3
C[C@H]1N[C@@H]1C=S.OC1=CC1CF >> C[C@H]1N[C@@H]1[C@@H](S)OC1=C[C@H]1CF  149 ± 4  -58 ± 4